Calculated start, saddle point and product (gas phase, electronic energies; machine-learned potential, ±0.02 eV)

COC(C)([O-])CF → COC(C)(O)[CH-]F ([1,3] hydrogen shift)

Start (Å)
C -0.58 1.29 0.01
C 0.45 0.16 0.12
O 1.38 0.37 -0.77
O -0.32 -1.13 -0.06
C -0.60 -1.39 -1.41
C 0.94 0.00 1.56
F -1.66 1.22 0.93
H -1.01 1.28 -0.99
H -0.08 2.24 0.20
H 0.24 -1.07 -2.03
H -1.51 -0.88 -1.75
H -0.76 -2.46 -1.53
H 1.66 -0.82 1.58
H 0.12 -0.20 2.26
H 1.45 0.92 1.86

Saddle point (Å), 1.98 eV above the start
C -0.62 1.26 -0.11
C 0.38 0.14 0.17
O 1.27 0.49 -0.84
O -0.19 -1.18 0.00
C -0.81 -1.37 -1.24
C 1.04 0.07 1.53
F -1.97 0.99 0.32
H 0.31 1.15 -1.22
H -0.32 2.14 0.48
H -0.14 -1.12 -2.06
H -1.72 -0.78 -1.34
H -1.07 -2.43 -1.30
H 1.78 -0.73 1.56
H 0.29 -0.12 2.30
H 1.53 1.02 1.73

Product (Å), 1.50 eV from the start
C -0.73 1.22 -0.08
C 0.34 0.17 0.14
O 1.37 0.52 -0.77
O -0.13 -1.16 -0.11
C -0.86 -1.32 -1.30
C 0.95 0.07 1.53
F -1.85 0.86 0.79
H 0.87 1.03 -1.42
H -0.33 2.14 0.39
H -0.26 -1.08 -2.18
H -1.75 -0.69 -1.31
H -1.14 -2.37 -1.34
H 1.67 -0.75 1.57
H 0.16 -0.11 2.25
H 1.45 1.00 1.77

Changing bonds at start, saddle and product (Å; atoms numbered as listed): C1–H8 1.09, 1.45, 2.10; O3–H8 2.57, 1.22, 0.97